Calculated reaction energies (electronic energies, gas phase; reactants and products apart; closed-shell steps only)

Reactant: CN=C=C1CCOC(F)C1
Product: CN=C=C1C=COCC1.F
Reaction energy: 51 ± 3 kJ/mol

Reactant: CN=C=C1CCOC(F)C1
Product: CN=C=C(CC=O)CCF
Reaction energy: 33 ± 3 kJ/mol

Reactant: CN=C=C1CCOC(F)C1
Product: CN=C=C(/C=C/F)CCO
Reaction energy: 70 ± 3 kJ/mol

Reactant: CN=C=C1CCOC(F)C1
Product: C=NC#CCCOC(C)F
Reaction energy: 107 ± 3 kJ/mol

* * *

Reactant: C/C(=C/S)N(C)C=C=N
Product: CC1=CSC(C=N)N1C
Reaction energy: -126 ± 3 kJ/mol

Reactant: C/C(=C/S)N(C)C=C=N
Product: CN1CC(=N)C1(C)C=S
Reaction energy: -38 ± 3 kJ/mol

Reactant: C/C(=C/S)N(C)C=C=N
Product: C#CNC(S)/C(C)=N\C
Reaction energy: 32 ± 3 kJ/mol

* * *

Reactant: CPC(C)C(=S)CN
Product: C[C@@H]1[C@H](CN)SP1C
Reaction energy: -67 ± 2 kJ/mol

Reactant: CPC(C)C(=S)CN
Product: CP[C@@H](C)[C@@]1(S)CN1
Reaction energy: 56 ± 2 kJ/mol

Reactant: CPC(C)C(=S)CN
Product: C[C@@H]1P(C)[C@@]1(S)CN
Reaction energy: 0 ± 2 kJ/mol

Reactant: CPC(C)C(=S)CN
Product: CPC(C)/C(S)=C\N
Reaction energy: -2 ± 2 kJ/mol

Reactant: CPC(C)C(=S)CN
Product: CP/C(C)=C(\S)CN
Reaction energy: 13 ± 2 kJ/mol

Reactant: CPC(C)C(=S)CN
Product: CPC(=S)C(C)CN
Reaction energy: -3 ± 2 kJ/mol

Reactant: CPC(C)C(=S)CN
Product: C=N.CPC(C)C=S
Reaction energy: 109 ± 2 kJ/mol

* * *

Reactant: N#CCC(=O)C=C=C(O)S
Product: N#CCC(=O)/C=C\C(O)=S
Reaction energy: -95 ± 3 kJ/mol

Reactant: N#CCC(=O)C=C=C(O)S
Product: N#CCC(=O)/C=C/C(O)=S
Reaction energy: -111 ± 3 kJ/mol

Reactant: N#CCC(=O)C=C=C(O)S
Product: N=C=CC(=O)/C=C/C(=O)S
Reaction energy: -32 ± 3 kJ/mol

Reactant: N#CCC(=O)C=C=C(O)S
Product: N#CCC(=O)C=C=C=S.O
Reaction energy: 64 ± 3 kJ/mol

Reactant: N#CCC(=O)C=C=C(O)S
Product: N#CCC(=O)C=C=C=O.S
Reaction energy: 80 ± 3 kJ/mol

* * *

Reactant: CC1=C(C)N2PCN12.NCBC#CO
Product: CC1=C(C)N2PCN12.NCBC=C=O
Reaction energy: -155 ± 4 kJ/mol

* * *

Reactant: C/C(O)=C(\N)O.CSc1cscn1
Product: CS[C@@H]1N=CS[C@H]1[C@@](C)(O)C(N)=O
Reaction energy: -142 ± 4 kJ/mol

Reactant: C/C(O)=C(\N)O.CSc1cscn1
Product: CS[C@@]1([C@@](C)(O)C(=N)O)CSC=N1
Reaction energy: -88 ± 4 kJ/mol

* * *

Reactant: OCNP1CC1.S=NCCS
Product: SCCNSOCNP1CC1
Reaction energy: -128 ± 9 kJ/mol

* * *

Reactant: CN/N=C1\CCC1N(O)S
Product: CN/N=C1\CCC1N=S.O
Reaction energy: -34 ± 9 kJ/mol

Reactant: CN/N=C1\CCC1N(O)S
Product: CN/N=C1\CCC1N=O.S
Reaction energy: 60 ± 3 kJ/mol

* * *

Reactant: CN1C=C(OCS)C1C#CF
Product: C/N=C/C(=C/C#CF)OCS
Reaction energy: -100 ± 3 kJ/mol

Reactant: CN1C=C(OCS)C1C#CF
Product: C/N=C/C(=C\C#CF)OCS
Reaction energy: -98 ± 3 kJ/mol

Reactant: CN1C=C(OCS)C1C#CF
Product: C=N/C=C(\C=C=CF)OCS
Reaction energy: -155 ± 3 kJ/mol

Reactant: CN1C=C(OCS)C1C#CF
Product: C/N=C\C(=C/C#CF)OCS
Reaction energy: -83 ± 3 kJ/mol

* * *

Reactant: C=C[BH-]1[SH+]C1P.CC1=NSCN1
Product: C=CB[C@@H](S)PN1SCN[C@H]1C
Reaction energy: -43 ± 4 kJ/mol

* * *

Reactant: C/C=C/C(=C=C=NC)CC
Product: C/C=C/C#C/C=N/C.C=C
Reaction energy: 97 ± 3 kJ/mol

Reactant: C/C=C/C(=C=C=NC)CC
Product: C=CC1C(/C=N/C)=C1CC
Reaction energy: 57 ± 3 kJ/mol

Reactant: C/C=C/C(=C=C=NC)CC
Product: CC=C=C(C#CNC)CC
Reaction energy: 73 ± 3 kJ/mol

* * *

Reactant: N/C=N\OCOCC(Cl)=C=O
Product: C=C(Cl)C(=O)O/N=C\N.C=O
Reaction energy: -25 ± 3 kJ/mol

Reactant: N/C=N\OCOCC(Cl)=C=O
Product: C=C(Cl)C=O.N/C=N\OC=O
Reaction energy: -53 ± 3 kJ/mol

Reactant: N/C=N\OCOCC(Cl)=C=O
Product: N/C=N\OCO/C=C\C(=O)Cl
Reaction energy: -87 ± 3 kJ/mol